Substituent effects on [R]C1CO1 with fluoride, computed (gas phase, electronic energies; relative to the pair in contact; closed-shell steps only; lowest routes found; from a machine-learned potential, ±2 kJ/mol)

R = 2-oxopropyl: CC(=O)CC1CO1.[F-] → CC(=O)C[CH-]OCF

| R | barrier (kJ/mol) | reaction energy (kJ/mol) |
|---|---|---|
| 2-oxopropyl | 285 | 122 |
| 4-cyanophenyl | 204 | -1 |
| methylsulfinyl | 258 | 62 |
| tert-butyl | 298 | 132 |
| nitro | 88 | -47 |